Calculated reactions, lowest barriers found (gas phase, no zero-point energy; reactants and products apart; closed-shell steps only; machine-learned potential)

reaction, reaction energy, barrier (kcal/mol)
C=C(C)/C(C)=N\S >> CC(C)=C(C)N=S  17.3 ± 2.1  28.1 ± 0.5
C=C(C)/C(C)=N\S >> C=C(C)/C(C)=[NH+]\[S-]  3.5 ± 0.5  47.4 ± 0.5
C=C(C)/C(C)=N\S >> CC1=C(C)N(S)C1  16.3 ± 0.5  59.4 ± 0.5
C=C(C)/C(C)=N\S >> C=C(C)C(=C)NS  4.5 ± 0.5  64.0 ± 0.5
CCC/N=N/C.CN(C)BO >> CCCNNC.CN(C)B=O  8.3 ± 0.8  35.7 ± 0.8
NC1=C(O)C(=O)CC1 >> N=C1CCC(=O)C1O  14.8 ± 0.6  72.3 ± 0.7
NC1=C(O)C(=O)CC1 >> N=C1CCC(O)=C1O  11.2 ± 0.6  96.5 ± 0.6
NC1=C(O)C(=O)CC1 >> NC1=CCC(O)=C1O  24.1 ± 0.6  103.7 ± 0.6
CP1CCCO1 >> C=PCCCO  33.6 ± 0.4  60.4 ± 0.4
CP1CCCO1 >> C=CCOPC  26.4 ± 0.4  71.7 ± 0.5
CP1CCCO1 >> C=CCP(C)O  6.7 ± 0.4  77.2 ± 0.4
CP1CCCO1 >> C/P=C/CCO  31.2 ± 0.4  82.2 ± 0.5
CP1CCCO1 >> C=POCCC  18.8 ± 0.4  89.4 ± 0.4
CCN(C=N)CC >> C=C.CC/N=C/N  21.7 ± 0.5  56.3 ± 0.5
CCN(C=N)CC >> C=C.CC/N=C\N  23.4 ± 0.5  63.9 ± 0.5
CCN(C=N)CC >> CC/N=C/NCC  0.3 ± 0.5  75.5 ± 0.5
CCN(C=N)CC >> CCN1CCC1N  13.5 ± 0.5  80.1 ± 0.5
CCN(C=N)CC >> C=C.CCNC=N  21.5 ± 0.5  81.2 ± 0.5
CCN(C=N)CC >> CCNCC.[C-]#[NH+]  32.9 ± 0.5  82.8 ± 0.5
CCN(C=N)CC >> CCN(C#N)CC.[H][H]  27.9 ± 0.5  106.6 ± 0.5
CC(F)(F)CCl.N=C1C=C1N=O >> CC(F)(F)[C@H](Cl)[C@H]1C(=N)/C1=N/O  -44.2 ± 2.2  41.7 ± 2.2
CC(F)(F)CCl.N=C1C=C1N=O >> N=C1/C(=N/O)C1CC(F)(F)CCl  -43.6 ± 2.2  43.9 ± 2.2
CC(F)(F)CCl.N=C1C=C1N=O >> NC1=CC1(CC(F)(F)CCl)N=O  -35.9 ± 2.2  66.4 ± 2.2
C=CC(=N)N=C=C(Cl)CO >> C=CC#N.N#CC(Cl)CO  -18.9 ± 0.7  24.1 ± 0.7
C=CC(=N)N=C=C(Cl)CO >> C#C.N=C=N/C=C(/Cl)CO  25.7 ± 0.7  63.0 ± 0.7
C=CC(=N)N=C=C(Cl)CO >> C=CC(=N)/N=C/C1(Cl)CO1  0.1 ± 0.7  73.5 ± 0.7
C=CC(=N)N=C=C(Cl)CO >> C=CC(=N)N=C=C=CO.Cl  17.2 ± 0.7  75.5 ± 0.7
COCO[Si](C)(C)N >> COC=O.C[SiH](C)N  33.5 ± 0.6  65.5 ± 0.6
COCO[Si](C)(C)N >> [CH2-][Si](C)([NH3+])OCOC  55.2 ± 0.6  70.3 ± 0.6
COCO[Si](C)(C)N >> C.COCO[Si](C)=N  51.4 ± 0.6  81.7 ± 0.6
COCO[Si](C)(C)N >> C.C[Si](C)(N)OC=O  -17.2 ± 0.6  90.7 ± 2.1